Easiest reactions found, calculated (gas phase, no zero-point energy; products apart; closed-shell steps only; machine-learned potential, ±1 kcal/mol)

Reactant: N=C(CC(F)(F)F)c1ccc(F)cc1
Product: F.N=C(C=C(F)F)c1ccc(F)cc1
Reaction energy: 29 kcal/mol
Barrier: 72 kcal/mol

Reactant: N=C(CC(F)(F)F)c1ccc(F)cc1
Product: CC(F)(F)F.N#Cc1ccc(F)cc1
Reaction energy: 3 kcal/mol
Barrier: 100 kcal/mol

Reactant: N=C(CC(F)(F)F)c1ccc(F)cc1
Product: Fc1ccccc1.N#CCC(F)(F)F
Reaction energy: 11 kcal/mol
Barrier: 104 kcal/mol